Calculated reaction energies (electronic energies, gas phase; relative to separate molecules; ±0.03 eV)

**C=CCc1ccccc1.F**
→ CC(F)Cc1ccccc1: ΔE -0.76 eV  (addition)
→ FCCCc1ccccc1: ΔE -0.60 eV  (addition)
→ C=CCC1(F)C=CC=CC1: ΔE +0.82 eV  (addition)
→ C=CCC1=CC(F)CC=C1: ΔE +0.87 eV  (addition)
→ C=CCC1=CC=CC(F)C1: ΔE +0.85 eV  (addition)
→ C=CCC1=CCC(F)C=C1: ΔE +0.89 eV  (addition)
→ C=CC[C@@H]1C=CC=C[C@H]1F: ΔE +1.01 eV  (addition)
→ C=CCC1(F)C=CCC=C1: ΔE +0.86 eV  (addition)